Loss of carbon monoxide, calculated reaction energy and barrier (electronic energies, gas phase; products apart; closed-shell steps only; from a machine-learned potential)

reaction energy, barrier in kJ/mol
CC1(F)OC[SiH2]C(=O)O1>>CC(=O)OC[SiH2]F.[C-]#[O+]  -185 ± 3  84 ± 3
O=C1CSCOC1=O>>O=C1CSCO1.[C-]#[O+]  -22 ± 2  179 ± 2
CC(C)=C(F)C(=O)Cl>>CC(C)=C(F)Cl.[C-]#[O+]  43 ± 2  283 ± 3
CSNC=O>>CSN.[C-]#[O+]  51 ± 2  341 ± 2
COC(=O)[C@@H]1CC[C@@H](Br)C1>>CO[C@@H]1CC[C@@H](Br)C1.[C-]#[O+]  108 ± 3  441 ± 3
CC(=O)O[C@@H]1CC[C@@H]([SiH3])C1>>CO[C@@H]1CC[C@@H]([SiH3])C1.[C-]#[O+]  125 ± 3  466 ± 3